Calculated relative energies of isomers, kcal/mol (gas phase, electronic energies; best shapes found; ±0.6 kcal/mol)

CC(C)(N)C(=C=N)CO  0
CC(C)(N)C#CNCO  16
CC(C)([NH3+])C#C[N-]CO  51

NCCC(=O)OO  0
NC/C=C(\O)OO  22
OOC1(O)CCN1  24